Calculated barriers (gas phase, no zero-point energy; closed-shell steps only; ±0.6 kcal/mol)

C=C1NC1(N)CCl
→ C=C(N)C(=N)CCl: barrier 57 kcal/mol
→ C=C/N=C(/N)CCl: barrier 70 kcal/mol
→ C=C/N=C(\N)CCl: barrier 71 kcal/mol

CNC(=C=O)C1(O)CC1
→ CNC1=C(O)CCC1=O: barrier 29 kcal/mol  ([1,3] shift of a group)
→ C[NH+]=C=C([O-])C1(O)CC1: barrier 45 kcal/mol  ([1,2] shift of a group)
→ CNC(C(=O)O)=C1CC1: barrier 48 kcal/mol  ([1,3] shift of a group)
→ CNC=C=O.O=C1CC1: barrier 64 kcal/mol
→ CNC1C(=O)OC12CC2: barrier 64 kcal/mol
→ CNC1=C(O)OC12CC2: barrier 73 kcal/mol
→ CCC(=O)C(=C=O)NC: barrier 75 kcal/mol

C=C=C(N)C(C)(C)C=C
→ C=CC(=N)C(C)(C)C=C: barrier 54 kcal/mol  ([1,3] hydrogen shift)